Computed reactions and their energies (gas phase, no zero-point energy; products apart; closed-shell steps only)

Br[C@@]12N[C@@H]1NO2
  N=C(Br)/C=[NH+]\[O-]   ΔE -38.0 ± 0.4 kcal/mol
  N=CNC(=O)Br   ΔE -98.2 ± 0.4 kcal/mol
  N=CNO[C]Br   ΔE 6.3 ± 0.4 kcal/mol
  [O-]NC1[NH+]=C1Br   ΔE 33.2 ± 2.0 kcal/mol
  NOC1(Br)C=N1   ΔE -4.1 ± 0.4 kcal/mol
  BrC1=[NH+]C[N-]O1   ΔE -0.8 ± 0.4 kcal/mol
CC#CC/N=C(/C)OC
  C=C(OC)N1C/C1=C\C   ΔE 17.8 ± 0.6 kcal/mol
  C.CC#C/C=N/C(C)=O   ΔE -5.3 ± 0.6 kcal/mol
  C.CC#C/C=N\C(C)=O   ΔE -5.3 ± 0.6 kcal/mol
  C=C=C1CN1C(C)OC   ΔE 33.0 ± 0.6 kcal/mol
  C=C=C(C)OC.CC#N   ΔE 4.7 ± 0.6 kcal/mol
CC1COCN=C(N)O1
  C=CCOCNC(N)=O   ΔE -6.2 ± 0.6 kcal/mol
  C/C=C\OCNC(N)=O   ΔE -9.3 ± 0.6 kcal/mol
  C=N[C@@H](N)O[C@H](C)C=O   ΔE 17.5 ± 0.6 kcal/mol
  CC(O)COCN=C=N   ΔE 16.3 ± 0.6 kcal/mol
  C=N[C@@H](N)O[C@@H](C)C=O   ΔE 17.3 ± 0.6 kcal/mol
  C=CCOC/N=C(/N)O   ΔE 7.1 ± 0.6 kcal/mol
  CCCO/C=N\C(N)=O   ΔE -14.1 ± 0.6 kcal/mol
  C=C(C)O/C(N)=N\CO   ΔE 10.4 ± 0.6 kcal/mol
  C/C=C\OC/N=C(/N)O   ΔE 4.3 ± 0.6 kcal/mol
CO/C(Cc1ccncc1)=N\CS(C)=O
  [CH2-][S+]1CNC(Cc2ccncc2)(OC)O1   ΔE 20.7 ± 1.1 kcal/mol
CC(C)CC(F)OP
  CC(C)/C=C\OP.F   ΔE 20.1 ± 0.6 kcal/mol
  CC(C)/C=C/OP.F   ΔE 20.7 ± 0.6 kcal/mol
  CC(C)/C=C\F.OP   ΔE 24.4 ± 0.6 kcal/mol
C/C(=C\S)N(O)PS
  C/C(=C\S)N=[PH](O)S   ΔE -46.1 ± 0.6 kcal/mol
  CC(=C\S)/N=P\S.O   ΔE -26.4 ± 0.6 kcal/mol
  C/C(=C\S)[NH+](O)[P-]S   ΔE 24.4 ± 0.6 kcal/mol
  C/C(=C\S)N=O.PS   ΔE 29.9 ± 0.6 kcal/mol